Loss of hydrogen bromide: 10 computed examples (gas phase, electronic energies; products apart; closed-shell steps only; ±2 kJ/mol)

reaction energy in kJ/mol
N#CCC(O)(O)Br → Br.N#CCC(=O)O: -8
C[C@@]1(Br)C[C@](C)(Br)N1 → Br.CC1=NC(C)(Br)C1: 75
CNOC(=O)OC(C)(O)Br → Br.CNOC(=O)OC(C)=O: 25
C=C(C)CC(=N)Br → Br.C=C(C)CC#N: 22
C[C@H](SS)[C@](S)(Br)CF → Br.C/C(SS)=C(\S)CF: 63
C=C(C)CC(=N)Br → Br.C=C(C)C=C=N: 116
C=C=C(Cl)C(Br)CC → Br.C=C=C(Cl)/C=C/C: 70
C[C@H](Br)C[C@H](O)Cl → Br.C=CCC(O)Cl: 97
Cl[C@]1(Br)C[C@@H]2O[C@@H]21 → Br.ClC1=C[C@@H]2O[C@H]12: 148
C[C@H]1NN[C@@](O)(Br)N1C → Br.C/C=N/NC(=O)NC: -5